Lowest calculated barriers found (electronic energies, gas phase; products apart; from a machine-learned potential)

**CC(C)CC=[N+]=[N-]**
* CC1(C)CC=NN1, activation energy 46.8 ± 0.5 kcal/mol, ΔE = -18.0 ± 0.5 kcal/mol
* CC1CC=NNC1, activation energy 54.0 ± 0.5 kcal/mol, ΔE = -15.4 ± 0.5 kcal/mol
* CC(C)/C=C\N=N, activation energy 55.1 ± 0.5 kcal/mol, ΔE = 3.2 ± 0.5 kcal/mol
* CC1CC=NN1C, activation energy 91.4 ± 0.6 kcal/mol, ΔE = -12.2 ± 0.5 kcal/mol

**CC(=O)OC(C)=[N+]=[N-]**
* C[C]OC(C)=O.N#N, activation energy 14.3 ± 0.6 kcal/mol, ΔE = 3.2 ± 0.6 kcal/mol
* CC1=NN2OC2(C)O1, activation energy 41.7 ± 0.6 kcal/mol, ΔE = 21.4 ± 0.6 kcal/mol
* C=C(N=N)OC(C)=O, activation energy 49.3 ± 2.1 kcal/mol, ΔE = -2.5 ± 0.6 kcal/mol